Computed reactions, easiest found (electronic energies, gas phase; products apart; from a machine-learned potential)

product, reaction energy, barrier (kcal/mol)

# CCC/C(=C\S)CCCS
CCCC(C=S)CCCS	0.9 ± 0.7	47.9 ± 0.7
CCCC1(CS)CCCS1	-16.2 ± 0.7	51.0 ± 0.8
CCC[C@H]1CCCS[C@@H]1S	-17.3 ± 0.7	53.8 ± 2.1
C=C.C=C(CS)CCCS	28.9 ± 0.7	62.1 ± 0.7
C=C(C=S)CCCS.CC	18.1 ± 0.7	66.2 ± 0.7
C=CC/C(=C/S)CCC.S	21.7 ± 0.7	71.2 ± 0.8
CCC[C@H]1CC[C@@H](S)[C@@H]1S	-15.4 ± 0.7	98.5 ± 0.7